Isomers, calculated energies in kJ/mol (electronic energies, gas phase; best shapes found)

| isomer | energy |
|---|---|
| C/C=C/[C@H]1CCSC[C@@H]1S | 0 |
| C/C=C/[C@]1(C)S[C@H]1CSC | 61 ± 3 |
| C=C/C=C(\C)C(S)CSC | 80 ± 3 |
| C=C(/C=C/C)C(S)CSC | 82 ± 3 |
| CSC[C@H](S)C1=C[C@H](C)C1 | 116 ± 3 |

---

| isomer | energy |
|---|---|
| O=CCCC(=O)c1ccc(C(F)(F)F)cc1 | 0 |
| OC1(c2ccc(C(F)(F)F)cc2)CC=CO1 | 29 ± 5 |
| O=CC/C=C(\O)c1ccc(C(F)(F)F)cc1 | 36 ± 5 |
| O=C1CC=COC12C=CC(C(F)(F)F)=CC2 | 134 ± 5 |

---

| isomer | energy |
|---|---|
| C=CC1(C)CBN1 | 0 |
| C=C1BCC1(C)N | 142 ± 2 |
| C=C=[BH-]CC(C)=[NH2+] | 197 ± 2 |
| B=CC(C)(N)C=C | 236 ± 2 |
| C=C1[BH-]=CC1(C)[NH3+] | 252 ± 2 |

---

| isomer | energy |
|---|---|
| CP(C)C(=O)CCC(=O)P(C)C | 0 |
| CCC(=O)P(C)CC(=O)P(C)C | 9 ± 4 |
| CP(C)C1=CCC(O)(P(C)C)O1 | 31 ± 4 |

---

| isomer | energy |
|---|---|
| C=C(C)C(=O)CCC(=O)SC | 0 |
| C=C(C)C1=CCC(O)(SC)O1 | 62 ± 3 |
| C=C(C)C1(O)CC=C(SC)O1 | 78 ± 3 |
| CSC(=O)CCC1=C(C)CO1 | 119 ± 3 |

---

| isomer | energy |
|---|---|
| CNC(=N)C(=O)C(Cl)Cl | 0 |
| C/N=C(/N)C(=O)C(Cl)Cl | 34 ± 3 |
| CNC(=N)C(O)=C(Cl)Cl | 40 ± 3 |
| CNC(=[NH2+])C([O-])=C(Cl)Cl | 58 ± 3 |
| C/N=C1\NC1(O)C(Cl)Cl | 161 ± 3 |

---

| isomer | energy |
|---|---|
| CC1=CC(=O)CO1 | 0 |
| Cc1cc(O)co1 | 33 ± 1 |
| CC(=O)C1CC1=O | 123 ± 1 |
| C=C=CC(=O)CO | 136 ± 1 |
| CC(=O)/C=C1\CO1 | 160 ± 1 |
| CC1=C=C(O)CO1 | 223 ± 1 |

---

| isomer | energy |
|---|---|
| C[C@]12C=NC[C@H](F)[C@H]1P2 | 0 |
| CC1=C(P)C(F)CN=C1 | 11 ± 3 |
| CC1=C[C@@H](F)[C@H](P)N=C1 | 13 ± 3 |
| CC1=CN=C[C@H](F)[C@H]1P | 17 ± 3 |
| C[C@@H]1C=NC=C(F)[C@H]1P | 26 ± 3 |
| C[C@]12C=NC[C@@]1(F)[C@H]2P | 66 ± 3 |
| F[C@H]1C=N[C@H]2C[C@H]2[C@@H]1P | 72 ± 3 |
| C[C@H]1C=N[C@@H]2[C@H](F)[C@]12P | 73 ± 3 |

---

| isomer | energy |
|---|---|
| O=C(F)CCC(=O)CCl | 0 |
| O=C(F)C/C=C(\O)CCl | 40 ± 3 |
| O=C(Cl)CCC(=O)CF | 43 ± 3 |
| OC1(F)CC/C(=C\Cl)O1 | 47 ± 3 |
| OC1(F)CC=C(CCl)O1 | 49 ± 3 |
| O=C(F)CC/C(O)=C\Cl | 52 ± 3 |
| OC1(CCl)CC=C(F)O1 | 89 ± 3 |

---

| isomer | energy |
|---|---|
| CC(C)O/C(F)=C(/O)C=O | 0 |
| C[C@@H]1C[C@]2(O)[C@@H](O)[C@]2(F)O1 | 63 ± 3 |
| CC(C)O[C@]1(F)C(=O)[C@H]1O | 164 ± 3 |